Easiest reactions found, calculated (electronic energies, gas phase; reactants and products apart; closed-shell steps only; machine-learned potential)

Reactions of C=C(C#N)C(C)(N)OC(=O)F

| product | barrier (kcal/mol) | reaction energy (kcal/mol) |
|---|---|---|
| C=C(C#N)C(C)=N.O=C(O)F | 13 ± 1 | 12 ± 1 |
| C=C(N)C(=C)C#N.O=C(O)F | 26 ± 1 | 15 ± 1 |
| C=C(C#N)C1(C)NC(=O)O1.F | 53 ± 1 | 14 ± 1 |
| C=C=C=N.CC(=N)OC(=O)F | 71 ± 1 | 59 ± 1 |

* * *

Reactions of CCC(C)(F)/C=C(/Cl)Br

| product | barrier (kcal/mol) | reaction energy (kcal/mol) |
|---|---|---|
| C=C(/C=C(/Cl)Br)CC.F | 58 ± 1 | 15 ± 1 |
| C/C=C(C)\C=C(\Cl)Br.F | 59 ± 1 | 13 ± 1 |
| C/C=C(C)/C=C(/Cl)Br.F | 61 ± 1 | 13 ± 1 |
| C/C(F)=C/C(Cl)Br.C=C | 63 ± 1 | 24 ± 1 |
| C/C(F)=C\C(Cl)Br.C=C | 64 ± 1 | 26 ± 1 |
| CCC(C)=C=C(Cl)Br.F | 65 ± 1 | 25 ± 1 |
| CCC(C)(F)C#CBr.Cl | 76 ± 1 | 33 ± 1 |

* * *

Reactions of C1=C2CC2=CS1.CSCSC=S

| product | barrier (kcal/mol) | reaction energy (kcal/mol) |
|---|---|---|
| C=C1C=[S+]C=C1C([S-])SCSC | 22 ± 1 | -39 ± 2 |
| CSCSCSC1SC=C2C=C21 | 35 ± 1 | 10 ± 1 |

* * *

Reactions of CB[Si@@H]1NSC[C@@]1(C)[SiH3]

| product | barrier (kcal/mol) | reaction energy (kcal/mol) |
|---|---|---|
| CBN1[SiH2]C(C)([SiH3])CS1 | 62 ± 2 | -36 ± 1 |
| CB[Si@H](N)[C@](C)([SiH3])C=S | 71 ± 1 | -2 ± 1 |

* * *

Reactions of C[C@@H]([SiH3])CO[C@H](P)Br

| product | barrier (kcal/mol) | reaction energy (kcal/mol) |
|---|---|---|
| Br.CC([SiH3])COC=P | 33 ± 1 | 14 ± 1 |
| C=CC.[SiH3]OC(P)Br | 40 ± 1 | -6 ± 1 |
| CC([SiH3])COCPBr | 41 ± 1 | -15 ± 1 |
| CC([SiH3])CO.P=CBr | 56 ± 1 | 19 ± 1 |

* * *

Reactions of C=C1NCSC1(C)C(=O)CC

| product | barrier (kcal/mol) | reaction energy (kcal/mol) |
|---|---|---|
| C=C(NC=S)/C(C)=C(\O)CC | 50 ± 1 | 10 ± 1 |
| CCC(=O)/C(C)=C(/C)NC=S | 76 ± 1 | -6 ± 1 |
| C=C.C=C1NCSC1(C)[C]O | 89 ± 1 | 80 ± 1 |